Calculated barriers (gas phase, no zero-point energy; relative to separate molecules)

reaction, barrier (kJ/mol)
CN(C)c1ccco1.P>>CN(C)C1(P)C=CCO1,142 ± 3
CN(C)c1ccco1.P>>CN(C)C1=CC(P)CO1,172 ± 3
CN(C)c1ccco1.P>>CN(C)C1(P)CC=CO1,177 ± 3
CN(C)c1ccco1.P>>CN(C)C1=CCC(P)O1,217 ± 3
C=COC.CS(=O)c1ccco1>>COC1CC2(S(C)=O)C=CC1O2,115 ± 4
C=COC.CS(=O)c1ccco1>>[CH2-][S+](OC(C)OC)c1ccco1,221 ± 4
C=COC.CS(=O)c1ccco1>>C=C(OC)C1C=CO[C-]1[S+](C)O,314 ± 4
C=COC.CS(=O)c1ccco1>>[CH2-][S+](OCCOC)c1ccco1,323 ± 4
O=CCF.c1cc[nH]c1>>FC[C@@H]1O[C@@H]2C=C[C@H]1N2,98 ± 3
O=CCF.c1cc[nH]c1>>FC[C@@H]1O[C@H]2C=C[C@@H]1N2,100 ± 3
O=CCF.c1cc[nH]c1>>O[C@@H](CF)[C@@H]1C=CN=C1,162 ± 3
O=CCF.c1cc[nH]c1>>F/C=C/OC1CC=CN1,187 ± 3
O=CCF.c1cc[nH]c1>>F/C=C/OC1C=CNC1,200 ± 3
O=CCF.c1cc[nH]c1>>O=C(CF)C1C=CCN1,200 ± 3
O=CCF.c1cc[nH]c1>>O=C[C@@H](F)[C@H]1C=CCN1,229 ± 3
Br.ClCc1ccco1>>ClCC1(Br)C=CCO1,85 ± 2
Br.ClCc1ccco1>>ClC[C@@H]1C=C[C@@H](Br)O1,98 ± 2
Br.ClCc1ccco1>>ClC[C@@H]1OC=C[C@H]1Br,117 ± 2
Br.ClCc1ccco1>>ClCC1(Br)CC=CO1,117 ± 2
Br.ClCc1ccco1>>ClCC1=CC(Br)CO1,122 ± 3
Br.ClCc1ccco1>>ClCC1=CCC(Br)O1,140 ± 2
C=C(N)[C@@H]1C[C@@](O)(NC)C1=S>>C=C(N)C(C=S)CC(=O)NC,153 ± 3
C=C(N)[C@@H]1C[C@@](O)(NC)C1=S>>C=C(N)C1C/C(=N/C)C1=S.O,244 ± 3
C=C(N)[C@@H]1C[C@@](O)(NC)C1=S>>C=C(N)C(C=S)C/C(O)=N/C,258 ± 3
C=C(N)[C@@H]1C[C@@](O)(NC)C1=S>>CN[C@]1(O)C[C@@H](C(C)=N)C1=S,290 ± 3
CS(=O)C=O.O>>CSO.O=CO,46 ± 2
CS(=O)C=O.O>>CS(=O)C(O)O,118 ± 2